Computed reactant, transition state and product (electronic energies, gas phase; machine-learned potential, ±0.6 kcal/mol)

CC1=C(N)[C@@H](N)[C@H]1C → C/C=C(C)\C(N)=C\N (ring opening)

Reactant (Å):
C 0.311 -0.516 2.304
C 0.283 -0.393 0.824
C -0.257 -1.102 -0.184
N -1.103 -2.200 -0.292
C 0.302 -0.219 -1.276
N -0.586 0.481 -2.188
C 0.908 0.633 -0.104
C 0.407 2.060 0.013
H -0.147 0.352 2.783
H 1.337 -0.582 2.673
H -0.225 -1.403 2.645
H -1.149 -2.767 0.540
H -0.919 -2.770 -1.102
H 1.077 -0.702 -1.876
H -1.421 0.783 -1.702
H -0.891 -0.138 -2.927
H 2.002 0.630 -0.106
H 0.743 2.665 -0.827
H -0.682 2.097 0.043
H 0.776 2.516 0.934

Transition state (Å), 29.0 kcal/mol above it:
C 0.803 -0.939 2.172
C 0.467 -0.348 0.839
C -0.371 -0.833 -0.133
N -1.591 -1.533 -0.025
C 0.102 -0.305 -1.373
N -0.746 0.152 -2.361
C 1.083 0.798 0.239
C 0.337 2.075 -0.047
H 0.374 -0.367 2.996
H 1.886 -0.932 2.313
H 0.457 -1.970 2.256
H -1.852 -1.707 0.933
H -1.613 -2.394 -0.552
H 1.102 -0.548 -1.697
H -1.728 0.122 -2.147
H -0.519 -0.042 -3.319
H 2.147 0.960 0.436
H 0.688 2.557 -0.962
H -0.730 1.888 -0.158
H 0.470 2.791 0.770

Product (Å), at -5.9 kcal/mol:
C 0.944 -1.418 1.585
C 0.601 -0.252 0.693
C -0.557 -0.443 -0.202
N -1.787 -0.999 0.307
C -0.517 -0.144 -1.511
N -1.610 -0.227 -2.361
C 1.334 0.872 0.750
C 1.100 2.153 0.012
H 0.135 -1.634 2.285
H 1.838 -1.207 2.167
H 1.118 -2.321 0.997
H -2.193 -0.383 1.000
H -1.620 -1.882 0.770
H 0.394 0.239 -1.950
H -2.364 -0.761 -1.954
H -1.392 -0.508 -3.301
H 2.187 0.866 1.422
H 1.830 2.291 -0.790
H 0.109 2.189 -0.432
H 1.212 3.000 0.689

Bond lengths, start to saddle to product (Å; atoms in order): C5–C7 1.57, 2.19, 3.09


CC/C=C(\CC)N=O → CCC1=NOC1CC (ring closure (ring of 4))

Reactant (Å):
C -2.223 0.218 1.332
C -0.706 0.346 1.467
C -0.128 1.093 0.313
C 0.841 0.672 -0.509
C 1.600 -0.616 -0.448
C 0.983 -1.682 -1.353
N 1.311 1.536 -1.583
O 0.577 2.457 -1.878
H -2.684 1.200 1.232
H -2.486 -0.366 0.451
H -2.650 -0.270 2.206
H -0.478 0.893 2.386
H -0.254 -0.641 1.561
H -0.546 2.074 0.108
H 2.622 -0.413 -0.768
H 1.648 -0.978 0.576
H 0.963 -1.345 -2.390
H 1.552 -2.609 -1.307
H -0.043 -1.894 -1.051

Transition state (Å), 29.3 kcal/mol above it:
C -2.395 0.568 0.861
C -0.932 0.358 1.273
C -0.043 1.123 0.359
C 0.934 0.558 -0.522
C 1.818 -0.626 -0.309
C 1.294 -1.876 -1.017
N 0.935 1.323 -1.593
O -0.224 1.955 -1.521
H -2.657 1.624 0.896
H -2.559 0.218 -0.156
H -3.055 0.024 1.533
H -0.799 0.701 2.301
H -0.688 -0.704 1.229
H 0.052 2.188 0.540
H 2.809 -0.376 -0.690
H 1.927 -0.814 0.759
H 1.217 -1.697 -2.088
H 1.960 -2.721 -0.855
H 0.304 -2.148 -0.651

Product (Å), at -7.7 kcal/mol:
C -2.698 0.776 0.363
C -1.364 0.051 0.269
C -0.249 1.003 -0.078
C 1.052 0.479 -0.586
C 2.183 -0.346 -0.103
C 1.756 -1.771 0.244
N 0.891 0.997 -1.759
O -0.396 1.568 -1.420
H -2.674 1.534 1.148
H -2.928 1.272 -0.577
H -3.505 0.083 0.590
H -1.123 -0.433 1.218
H -1.403 -0.726 -0.496
H -0.160 1.812 0.652
H 2.940 -0.354 -0.888
H 2.630 0.130 0.772
H 1.322 -2.264 -0.624
H 2.612 -2.356 0.577
H 1.014 -1.779 1.042

Bond lengths, start to saddle to product (Å; atoms in order): C3–O8 2.67, 2.06, 1.46